Substituent effects on [R]C1=CC1 with chloride (addition), computed (gas phase, electronic energies; relative to the pair in contact; lowest routes found; machine-learned potential, ±0.5 kcal/mol)

R = 2-thienyl: C1=C(c2cccs2)C1.[Cl-] → ClC1C[C-]1c1cccs1

barrier, kcal/mol
CC(=O)C1=CC1.[Cl-] → C/C([O-])=C1\CC1Cl: 7
C1=C(c2cccs2)C1.[Cl-] → ClC1C[C-]1c1cccs1: 18
ClC1=CC1.[Cl-] → Cl[C-]1CC1Cl: 24
BrC1=CC1.[Cl-] → ClC1C[C-]1Br: 22
FC(F)(F)OC1=CC1.[Cl-] → FC(F)(F)O[C-]1CC1Cl: 21